Lowest calculated barriers found (gas phase, electronic energies; reactants and products apart; closed-shell steps only; machine-learned potential)

Reactant: CCC(F)=C=C1COC1(C)C
Product: C=C(C)OCC#CC(F)CC
Barrier: 56.4 ± 0.8 kcal/mol
Reaction energy: +0.7 ± 0.8 kcal/mol

Reactant: CCC(F)=C=C1COC1(C)C
Product: C=C(C)C(=C=C(F)CC)CO
Barrier: 61.2 ± 0.8 kcal/mol
Reaction energy: -7.6 ± 0.8 kcal/mol

Reactant: CCC(F)=C=C1COC1(C)C
Product: C=O.CCC(F)=C=C=C(C)C
Barrier: 64.5 ± 0.8 kcal/mol
Reaction energy: +18.4 ± 0.8 kcal/mol

Reactant: CCC(F)=C=C1COC1(C)C
Product: CCC#CC1=COC1(C)C.F
Barrier: 68.2 ± 0.8 kcal/mol
Reaction energy: +8.2 ± 0.8 kcal/mol

Reactant: CCC(F)=C=C1COC1(C)C
Product: C=C=C=C(F)CC.CC(C)=O
Barrier: 71.9 ± 0.8 kcal/mol
Reaction energy: +9.2 ± 0.8 kcal/mol

Reactant: C=C(O)C[SiH3].CC#CC(O)O
Product: C/C=C(/CC(=O)C[SiH3])C(O)O
Barrier: 24.4 ± 0.8 kcal/mol
Reaction energy: -53.7 ± 0.8 kcal/mol

Reactant: C=C(O)C[SiH3].CC#CC(O)O
Product: C=C(C)O.CC#CC(O)O[SiH3]
Barrier: 29.5 ± 0.8 kcal/mol
Reaction energy: -22.0 ± 0.8 kcal/mol

Reactant: C=C(O)C[SiH3].CC#CC(O)O
Product: CC(=C=CO)C(O)(CO)C[SiH3]
Barrier: 80.4 ± 2.1 kcal/mol
Reaction energy: -15.9 ± 0.8 kcal/mol

Reactant: N#CC1NS1.N=C1CSC1F
Product: N#CC=N.N=C1CSSC1F
Barrier: 45.7 ± 0.8 kcal/mol
Reaction energy: -31.5 ± 0.8 kcal/mol

Reactant: C/N=C1\N[C@@H](C)[C@H]1O
Product: CNC1=[NH+][C@@H](C)[C@H]1[O-]
Barrier: 34.6 ± 0.6 kcal/mol
Reaction energy: +27.3 ± 0.6 kcal/mol

Reactant: C/N=C1\N[C@@H](C)[C@H]1O
Product: C/C=C\O.CN=C=N
Barrier: 60.2 ± 2.1 kcal/mol
Reaction energy: +13.8 ± 0.6 kcal/mol

Reactant: C/N=C1\N[C@@H](C)[C@H]1O
Product: CC=N.CN=C=CO
Barrier: 62.1 ± 0.6 kcal/mol
Reaction energy: +38.0 ± 0.6 kcal/mol

Reactant: C/N=C1\N[C@@H](C)[C@H]1O
Product: CCN/C(C=O)=N\C
Barrier: 83.1 ± 0.6 kcal/mol
Reaction energy: -9.6 ± 0.6 kcal/mol

Reactant: C/N=C1\N[C@@H](C)[C@H]1O
Product: CNC1=C(O)C(C)N1
Barrier: 86.7 ± 0.6 kcal/mol
Reaction energy: +17.6 ± 0.6 kcal/mol